Isomers by computed energy, kcal/mol (electronic energies, gas phase; best shapes found)

| isomer | energy |
|---|---|
| C=CC(C)C(=O)C(=N)N=O | 0.0 |
| C/C=C/CNC(=C=O)N=O | 4.7 ± 0.7 |
| C=C/C(C)=C(/[O-])C(=N)[NH+]=O | 5.3 ± 2.1 |
| C=C/C(C)=C(/[O-])C(N)=[N+]=O | 7.2 ± 2.1 |

---

| isomer | energy |
|---|---|
| BNC(C)S | 0.0 |
| BNCCS | 0.7 ± 0.4 |
| [BH3-]/[NH+]=C/CS | 31.0 ± 0.4 |
| [BH3-][NH+]1CC1S | 46.8 ± 0.4 |
| BNC[CH-][SH2+] | 63.1 ± 0.4 |

---

| isomer | energy |
|---|---|
| CCC1(F)C=CCO1 | 0.0 |
| CC/C(F)=C/CC=O | 7.8 ± 0.6 |
| C/C=C(F)/C=C\CO | 19.1 ± 0.6 |

---

| isomer | energy |
|---|---|
| CC1(O)CON(C(=O)O)C1 | 0.0 |
| CON1CC(C)(O)OC1=O | 2.1 ± 0.7 |
| CON(CC(C)=O)C(=O)O | 4.5 ± 0.7 |
| CON1C=C(C)OC1(O)O | 25.1 ± 0.7 |

---

| isomer | energy |
|---|---|
| C[C@H]1CO[C@H]2N=C(O)[C@@H]1P2 | 0.0 |
| C=C(C)/C=C(/O)NC(=O)P | 5.0 ± 0.7 |
| C[C@H]1C[C@H]1/C(O)=N\C(=O)P | 11.0 ± 0.7 |
| CC1C=C(O)N=C(P)OC1 | 14.0 ± 0.7 |
| CC1=CC(O)=NC(P)OC1 | 14.5 ± 0.7 |
| CC1C=C(O)NC(=P)OC1 | 17.9 ± 0.7 |
| C[C@H]1CO[C@@]2(P)N=C(O)[C@@H]12 | 17.9 ± 0.7 |
| CC(C=C=O)COC(=N)P | 23.4 ± 0.7 |
| CC(/C=C(/O)N=C=P)CO | 31.2 ± 0.7 |

---

| isomer | energy |
|---|---|
| S=C1CCOC(=S)N1 | 0.0 |
| S=C1CCOC(S)=N1 | 14.6 ± 0.6 |
| OCCC(=S)N=C=S | 18.9 ± 0.6 |
| SC1=CCOC(S)=N1 | 23.1 ± 0.6 |